Easiest reactions found, calculated (gas phase, no zero-point energy; reactants and products apart; closed-shell steps only; machine-learned potential)

**C/C(F)=C(/F)Br.O=C=C=CCCl**
* C=C(F)[C@@](F)(Br)[C@@H](C=C=O)CCl, reaction energy -42.3 ± 0.8 kcal/mol; barrier 21.8 ± 0.9 kcal/mol  (addition)
* C[C@@](F)(C(=O)C#CCCl)[C@H](F)Br, reaction energy -30.9 ± 0.8 kcal/mol; barrier 33.1 ± 0.9 kcal/mol  (addition)


**C=C(CF)CCP/N=C\C**
* C[C@@H]1C[C@@H](CF)CCP=N1, reaction energy -14.0 ± 0.7 kcal/mol; barrier 43.1 ± 0.7 kcal/mol
* C[C@@H]1N=PCC[C@]1(C)CF, reaction energy -18.8 ± 0.7 kcal/mol; barrier 44.3 ± 0.7 kcal/mol
* C=CC(=C)CF.CCN=P, reaction energy 31.1 ± 0.7 kcal/mol; barrier 46.3 ± 0.7 kcal/mol
* C=C(CF)CC/P=[NH+]/[CH-]C, reaction energy 16.8 ± 0.7 kcal/mol; barrier 54.0 ± 0.7 kcal/mol  ([1,2] hydrogen shift)
* C=C(C)CCP(F)/N=C\C, reaction energy -34.8 ± 0.7 kcal/mol; barrier 77.4 ± 0.8 kcal/mol
* CC1C=C(CF)CCPN1, reaction energy -15.1 ± 0.7 kcal/mol; barrier 78.0 ± 0.7 kcal/mol


**C[C@@H](F)[C@](C)(N)O**
* CC(=O)C(C)F.N, reaction energy 10.9 ± 0.5 kcal/mol; barrier 43.7 ± 0.5 kcal/mol  (loss of ammonia)
* CC(=N)C(C)F.O, reaction energy 14.8 ± 0.5 kcal/mol; barrier 58.0 ± 0.5 kcal/mol  (loss of water)
* C=C(N)C(C)F.O, reaction energy 17.4 ± 0.5 kcal/mol; barrier 59.6 ± 0.5 kcal/mol  (loss of water)
* C/C(N)=C(\C)F.O, reaction energy 17.3 ± 0.5 kcal/mol; barrier 60.7 ± 0.5 kcal/mol  (loss of water)
* C=CC(C)(N)O.F, reaction energy 19.1 ± 0.5 kcal/mol; barrier 63.8 ± 0.5 kcal/mol  (loss of hydrogen fluoride)
* [CH2-][C@@]([NH3+])(O)[C@@H](C)F, reaction energy 67.7 ± 0.5 kcal/mol; barrier 71.8 ± 0.5 kcal/mol  ([1,3] hydrogen shift)
* C.CC(F)C(N)=O, reaction energy -2.6 ± 0.5 kcal/mol; barrier 79.4 ± 0.5 kcal/mol  (loss of methane)


**C=C1C[C@H]2C[C@]1(C)C2**
* C=C1CC(C)CC1=C, reaction energy -10.8 ± 0.3 kcal/mol; barrier 87.8 ± 0.3 kcal/mol
* C[C@@]12C[C@H]3C[C@]1(C)[C@H]32, reaction energy 24.9 ± 0.3 kcal/mol; barrier 88.4 ± 2.0 kcal/mol
* C=C1C=CCC1(C)C, reaction energy -14.6 ± 0.3 kcal/mol; barrier 101.9 ± 2.1 kcal/mol